Calculated reactions and barriers (gas phase, no zero-point energy; closed-shell steps only)

CN1CC[O:1][CH2:2][CH2:3]1 → CN(CC[OH:1])[CH:3]=[CH2:2] (rearrangement): broken O1–C2, C3–H4; formed O1–H4; activation energy 88 ± 1 kcal/mol; ΔE = 8 ± 1 kcal/mol

CN1[CH2:1][CH2:2]OC[CH2:3]1 → C[N+](=[CH2:1])[CH-:3]CO[CH3:2] (rearrangement): broken C1–C2, C3–H4; formed C2–H4; activation energy 88 ± 1 kcal/mol; ΔE = 47 ± 1 kcal/mol

CN1C[CH2:1][O:2][CH2:3]C1 → CN(C[CH3:1])C[CH:3]=[O:2] (rearrangement): broken C1–O2, C3–H4; formed C1–H4; activation energy 94 ± 2 kcal/mol; ΔE = 3 ± 1 kcal/mol

CN1C[CH2:1]O[CH2:2][CH2:3]1 → CN(C/[CH:1]=[O+]\[CH2-:2])[CH3:3] (rearrangement): broken C1–H4, C2–C3; formed C3–H4; activation energy 103 ± 1 kcal/mol; ΔE = 68 ± 1 kcal/mol